Loss of ethane, calculated barrier and reaction energy (electronic energies, gas phase; products apart, ions in contact; closed-shell steps only)

(barrier, reaction energy; kJ/mol)
CC[C@H](NC)[C@@H](F)CO>>C/N=C/C(F)CO.CC  440 ± 3  74 ± 3
C/C=C/CC(=N)CC>>C/C=C/CC#N.CC  424 ± 2  24 ± 2
CCP/C(CO)=C(\O)OC>>CC.COC(=O)C(=P)CO  201 ± 3  13 ± 3
CCC(C)(O)C#CF>>CC.CC(=O)C#CF  378 ± 2  48 ± 2
CCC(C)(F)CNCS>>C=C(F)CNCS.CC  496 ± 3  114 ± 3
CCC(C)(P)[SiH2]N>>CC.CC(=P)[SiH2]N  341 ± 9  75 ± 2
CCCNC(C)(C)C>>C=NC(C)(C)C.CC  441 ± 2  76 ± 2
CCC[NH3+]>>C=[NH2+].CC  407 ± 8  115 ± 1
CC#CCC(C)(C)C(O)CC>>CC.CC#CCC(C)(C)C=O  372 ± 2  56 ± 2
CCC(C)(NN)OCCN>>C/C(=N/N)OCCN.CC  432 ± 3  31 ± 3